Computed reactions and their energies (gas phase, electronic energies; products apart; ±0.6 kcal/mol)

{"reactant": "O=N[C@@]1(F)N[C@@]1(F)S[SiH3]", "reactions_kcal_mol": [{"product": "FC(=S)N/C(F)=N\\O[SiH3]", "reaction_energy": -48.9}, {"product": "FC1=NOC(F)(S[SiH3])N1", "reaction_energy": -47.4, "type": "[1,3] shift of a group"}, {"product": "O=NC(F)(N[SiH3])C(F)=S", "reaction_energy": -19.5}, {"product": "F[SiH3].O=NC1(F)NC1=S", "reaction_energy": -6.2}]}